Computed barriers for different R in [R]CC(=O)OC with phosphine (addition) (electronic energies, gas phase; relative to separate molecules; closed-shell steps only; lowest routes found)

R = 4-fluorophenyl: COC(=O)Cc1ccc(F)cc1.P → COC(O)(P)Cc1ccc(F)cc1

| R | barrier (kJ/mol) | reaction energy (kJ/mol) |
|---|---|---|
| amino | 223 ± 2 | 27 ± 2 |
| 4-chlorophenyl | 225 ± 4 | 18 ± 4 |
| H | 227 ± 2 | 30 ± 2 |
| fluoro | 228 ± 2 | 16 ± 2 |
| methoxy | 232 ± 2 | 19 ± 2 |
| cyclobutyl | 233 ± 3 | 35 ± 3 |
| aminomethyl | 236 ± 2 | 40 ± 2 |
| methylthio | 238 ± 2 | 22 ± 2 |
| acetoxy | 240 ± 3 | 15 ± 3 |
| 4-cyanophenyl | 250 ± 4 | 21 ± 4 |
| benzyl | 256 ± 4 | 35 ± 4 |
| 4-fluorophenyl | 259 ± 4 | 18 ± 4 |